Calculated start, saddle point and product (electronic energies, gas phase; from a machine-learned potential, ±3 kJ/mol)

NC(O)C[BH2-]N1C=[NH+]NC1 → NC(O)CBN1CNNC1 ([1,3] hydrogen shift)

Reactant (Å):
B -0.16 -0.88 1.15
C 1.32 -0.24 1.08
C 1.90 -0.01 -0.31
N 3.32 0.26 -0.24
O 1.62 -1.12 -1.18
H -0.59 -0.92 2.28
H -0.23 -1.99 0.63
H 1.99 -0.92 1.61
H 1.38 0.71 1.61
H 1.45 0.87 -0.78
H 3.69 0.34 -1.18
H 3.79 -0.52 0.20
H 1.14 -1.77 -0.65
C -2.15 0.73 0.84
N -1.22 -0.01 0.35
C -1.31 0.17 -1.12
N -2.68 0.64 -1.35
N -2.91 1.34 -0.11
H -2.29 0.89 1.90
H -0.60 0.94 -1.42
H -1.10 -0.76 -1.65
H -3.28 -0.18 -1.33
H -3.86 1.62 0.06

Transition state (Å), 106 kJ/mol above it:
B -0.38 -0.41 0.53
C 1.10 -0.36 1.12
C 2.15 -0.45 0.02
N 3.48 -0.32 0.56
O 2.04 -1.69 -0.69
H -1.23 -0.33 1.47
H -0.80 -1.37 -0.07
H 1.28 -1.19 1.82
H 1.27 0.57 1.67
H 2.01 0.37 -0.69
H 4.16 -0.41 -0.19
H 3.65 -1.08 1.20
H 1.11 -1.92 -0.74
C -1.68 1.02 0.64
N -0.75 0.90 -0.33
C -1.54 0.71 -1.56
N -2.90 0.32 -1.14
N -2.97 0.77 0.22
H -1.53 1.62 1.53
H -1.58 1.66 -2.09
H -1.11 -0.05 -2.20
H -2.94 -0.69 -1.07
H -3.65 1.50 0.38

Product (Å), at -92 kJ/mol:
B 0.11 -0.18 -0.62
C 1.21 -0.11 0.51
C 2.63 -0.35 0.03
N 3.55 -0.28 1.13
O 2.75 -1.64 -0.59
H -1.47 0.10 1.69
H 0.33 -0.62 -1.71
H 0.98 -0.89 1.25
H 1.18 0.84 1.05
H 2.92 0.41 -0.69
H 4.49 -0.49 0.80
H 3.32 -0.98 1.81
H 2.11 -1.68 -1.31
C -1.72 0.78 0.88
N -1.19 0.26 -0.39
C -2.33 0.15 -1.30
N -3.49 0.02 -0.44
N -3.18 0.84 0.70
H -1.33 1.77 1.11
H -2.43 1.07 -1.89
H -2.22 -0.70 -1.97
H -3.55 -0.93 -0.10
H -3.45 1.78 0.44

Bond lengths, start to saddle to product (Å; atoms in order): B1-H6 1.21, 1.27, 2.80; H6-C14 2.69, 1.65, 1.09


C#CCCC(=O)/N=C\C(=O)O → C#CCCC1(O)N=CC(=O)O1

Reactant (Å):
C -0.82 0.51 0.06
C 0.37 0.00 0.81
O 1.46 0.55 0.80
N 0.10 -1.10 1.62
C 0.70 -2.22 1.57
C -0.49 1.70 -0.84
C -1.68 2.20 -1.50
C -2.69 2.60 -2.03
C 1.74 -2.70 0.58
O 1.77 -3.86 0.28
O 2.61 -1.80 0.10
H -1.59 0.78 0.79
H -1.24 -0.32 -0.52
H 0.40 -2.99 2.27
H -0.03 2.49 -0.24
H 0.26 1.41 -1.58
H -3.57 2.95 -2.50
H 2.45 -0.92 0.48

Transition state (Å), 121 kJ/mol above it:
C -0.75 0.49 0.10
C 0.39 -0.14 0.82
O 1.52 0.50 0.86
N 0.15 -1.18 1.59
C 0.55 -2.38 1.51
C -0.33 1.69 -0.76
C -1.48 2.22 -1.48
C -2.45 2.63 -2.07
C 1.49 -2.79 0.34
O 1.69 -3.99 0.25
O 1.91 -1.78 -0.28
H -1.51 0.77 0.82
H -1.18 -0.29 -0.52
H 0.30 -3.08 2.30
H 0.09 2.47 -0.12
H 0.44 1.39 -1.46
H -3.30 2.99 -2.60
H 2.20 -0.21 0.82

Product (Å), at -24 kJ/mol:
C -0.61 0.39 0.09
C 0.54 -0.25 0.83
O 1.38 0.73 1.30
N 0.04 -1.10 1.92
C 0.38 -2.30 1.64
C -0.14 1.29 -1.05
C -1.27 1.85 -1.78
C -2.23 2.30 -2.35
C 1.15 -2.39 0.36
O 1.60 -3.35 -0.18
O 1.26 -1.12 -0.08
H -1.19 0.97 0.82
H -1.26 -0.40 -0.29
H 0.14 -3.15 2.26
H 0.48 2.09 -0.65
H 0.48 0.71 -1.73
H -3.06 2.70 -2.87
H 2.03 0.33 1.88

Bond lengths, start to saddle to product (Å; atoms in order): O11-H18 0.97, 1.94, 2.55; C2-O11 2.96, 2.49, 1.45; O3-H18 1.81, 0.98, 0.96